Lowest calculated barriers found (electronic energies, gas phase; products apart; closed-shell steps only; machine-learned potential)

reaction, barrier, reaction energy (kcal/mol)
S=CC1CC=CCO1 -> C1=CC[C@H]2S[C@H]2OC1 | 50.6 ± 0.6 | 1.1 ± 0.6
S=CC1CC=CCO1 -> C1=C[C@H]2CO[C@@H]1CS2 | 52.8 ± 0.6 | -12.2 ± 0.6
S=CC1CC=CCO1 -> C=CCCC(=O)C=S | 68.0 ± 0.6 | -0.7 ± 0.6
S=CC1CC=CCO1 -> OC/C=C\CC=C=S | 75.5 ± 0.6 | 15.5 ± 0.6
C=C(S[SiH3])C1=CC(C)NO1 -> C=C(S[SiH3])C(=O)[C@H]1N[C@H]1C | 37.7 ± 2.1 | -25.0 ± 0.7
C=C(S[SiH3])C1=CC(C)NO1 -> C/C(S[SiH3])=C1\ON[C@H]2C[C@@H]12 | 85.5 ± 0.7 | 8.2 ± 0.7
C=C(S[SiH3])C1=CC(C)NO1 -> CC1=C/C(=C(\C)S[SiH3])ON1 | 86.4 ± 0.7 | -8.1 ± 0.7
C=C(F)C(CC)NOC -> C=C(F)C(N)CC.C=O | 60.9 ± 2.1 | -22.0 ± 0.6
C=C(F)C(CC)NOC -> C=C(F)C(=N)CC.CO | 60.9 ± 0.6 | -24.0 ± 0.6
C=C(F)C(CC)NOC -> C=C(F)OC.CCC=N | 66.0 ± 2.1 | -18.4 ± 0.6
C=C(F)C(CC)NOC -> C#CC(CC)NOC.F | 74.5 ± 0.6 | 28.2 ± 0.6
C=C(F)C(CC)NOC -> C=C=C(CC)NOC.F | 76.1 ± 0.6 | 25.0 ± 0.6
C=C(F)C(CC)NOC -> CC[C@H]1N(OC)[C@@]1(C)F | 80.1 ± 0.6 | 3.8 ± 0.6
NC(N)(CF)C(=O)S -> NC(N)(CF)C(O)=S | 35.2 ± 0.6 | 2.8 ± 0.6
NC(N)(CF)C(=O)S -> N=C(N)CF.S.[C-]#[O+] | 39.5 ± 0.6 | 17.2 ± 0.6
NC(N)(CF)C(=O)S -> N.N=C(CF)C(=O)S | 54.0 ± 0.6 | 13.2 ± 0.6
NC(N)(CF)C(=O)S -> F.NC1(C(=O)S)CN1 | 67.8 ± 0.6 | 20.4 ± 0.6
BN(C)/C(O)=N/CO -> BN(C)C(=O)N=C.O | 21.4 ± 0.6 | 7.9 ± 0.6
BN(C)/C(O)=N/CO -> BN(C)C(=N)O.C=O | 52.7 ± 0.6 | 18.6 ± 0.6
BC(C)(O)CC=C=C(C)C -> BC1(C)CC=C(C(C)C)O1 | 71.0 ± 0.7 | -17.6 ± 0.8
N/C(=N/C[SiH3])C(=C=O)N=O -> NC(/N=C\[SiH3])=C(/C=O)N=O | 19.7 ± 0.7 | -5.0 ± 0.7
N/C(=N/C[SiH3])C(=C=O)N=O -> NC1=C(N=O)C(=O)N1C[SiH3] | 20.0 ± 0.7 | -4.7 ± 0.7
C=CC(C)OP -> C/C=C/C.O=P | 32.4 ± 0.4 | 11.9 ± 0.4
C=CC(C)OP -> C[C@H]1OP[C@@H]1C | 45.6 ± 2.0 | -8.3 ± 0.4
C=CC(C)OP -> C=CC(C)[PH2]=O | 66.3 ± 2.0 | -17.9 ± 0.4
C=CC(C)OP -> C=C=CC.OP | 77.3 ± 0.4 | 27.8 ± 0.4